Computed activation energies (gas phase, no zero-point energy; closed-shell steps only; ±0.6 kcal/mol)

CON1CC[C@H]2C[Si@H]21

| product | barrier (kcal/mol) |
|---|---|
| C1=N[Si@@H]2C[C@@H]2C1.CO | 52.5 |